Lowest calculated barriers found (electronic energies, gas phase; products apart)

C=CC1(C(=C)CS)[BH2-][S+]1C
→ C=[S+][BH2-]/C(=C\C)C(=C)CS: Ea = 28 ± 1 kcal/mol; ΔE 12 ± 1 kcal/mol
→ C=C/C([BH2-][S+]=C)=C(\C)CS: Ea = 44 ± 1 kcal/mol; ΔE 11 ± 1 kcal/mol
→ C=C1CSC(C)C12[BH2-][S+]2C: Ea = 49 ± 2 kcal/mol; ΔE -23 ± 1 kcal/mol
→ C=CC1(C2(C)CS2)[BH2-][S+]1C: Ea = 51 ± 1 kcal/mol; ΔE -7 ± 1 kcal/mol
→ C#C.C/C(CS)=C1/[BH2-][S+]1C: Ea = 71 ± 1 kcal/mol; ΔE 39 ± 1 kcal/mol

---

O=N[C@]1(F)CC[C@@H]2C[C@@H]2N1S
→ F/C1=N\O/[SH]=N\C2CC2CC1: Ea = 44 ± 1 kcal/mol; ΔE 23 ± 1 kcal/mol
→ O/N=C(\F)CC[C@@H]1C[C@@H]1N=S: Ea = 49 ± 1 kcal/mol; ΔE 7 ± 2 kcal/mol
→ O[N-][C@]1(F)CC[C@@H]2CC2=[N+]1S: Ea = 100 ± 2 kcal/mol; ΔE 49 ± 2 kcal/mol

---

N/C(S)=C1\CC1F
→ C=C(CF)C(N)=S: Ea = 33 ± 1 kcal/mol; ΔE -35 ± 1 kcal/mol
→ F.NC(=S)C1=CC1: Ea = 34 ± 1 kcal/mol; ΔE 8 ± 1 kcal/mol

---

C=N/C(=C/C)CN
→ CC1CN=C1CN: Ea = 36 ± 1 kcal/mol; ΔE 0 ± 1 kcal/mol
→ C=C[C-](C[NH3+])N=C: Ea = 49 ± 1 kcal/mol; ΔE 48 ± 1 kcal/mol
→ C=N.CC=C=NC: Ea = 62 ± 1 kcal/mol; ΔE 29 ± 1 kcal/mol
→ C=C/C(CN)=N\C: Ea = 66 ± 2 kcal/mol; ΔE -1 ± 1 kcal/mol
→ C=NC(=C)C(C)N: Ea = 74 ± 1 kcal/mol; ΔE -2 ± 1 kcal/mol

---

CCNC(C)(C)OC
→ C=C(C)NCC.CO: Ea = 55 ± 1 kcal/mol; ΔE 17 ± 1 kcal/mol
→ C=C.COC(C)(C)N: Ea = 72 ± 1 kcal/mol; ΔE 20 ± 1 kcal/mol
→ C=C(C)OC.CCN: Ea = 73 ± 1 kcal/mol; ΔE 19 ± 1 kcal/mol
→ C.CC/N=C(\C)OC: Ea = 85 ± 1 kcal/mol; ΔE 6 ± 1 kcal/mol

---

COCC#COCN
→ C=N.COCC=C=O: Ea = 20 ± 1 kcal/mol; ΔE -11 ± 1 kcal/mol
→ C=C=COCN.C=O: Ea = 46 ± 1 kcal/mol; ΔE 6 ± 1 kcal/mol